Computed activation energies (electronic energies, gas phase; closed-shell steps only)

Reactant: CCC1=CCSC1(C)Cl
Product: CCc1ccsc1C.Cl
Barrier: 26.0 ± 0.6 kcal/mol

Reactant: CCC1=CCSC1(C)Cl
Product: C=C1SCC=C1CC.Cl
Barrier: 28.8 ± 0.7 kcal/mol

Reactant: CCC1=CCSC1(C)Cl
Product: C=CC(Cl)(CC)C(C)=S
Barrier: 52.7 ± 0.7 kcal/mol

Reactant: CCC1=CCSC1(C)Cl
Product: C=C(Cl)/C(=C\CS)CC
Barrier: 68.2 ± 2.1 kcal/mol

Reactant: CCC1=CCSC1(C)Cl
Product: C.CCc1ccsc1Cl
Barrier: 79.3 ± 0.6 kcal/mol

Reactant: C[C@H]1OPC[C@H]1CCl
Product: C=CC(CCl)CPO
Barrier: 63.3 ± 0.6 kcal/mol

Reactant: O=C1CSCC(F)C1
Product: F.O=C1CC=CSC1
Barrier: 63.2 ± 0.6 kcal/mol

Reactant: O=C1CSCC(F)C1
Product: O=C1CSC(CF)C1
Barrier: 63.4 ± 0.6 kcal/mol

Reactant: O=C1CSCC(F)C1
Product: C=C(O)CC(F)C=S
Barrier: 63.5 ± 0.6 kcal/mol

Reactant: O=C1CSCC(F)C1
Product: OC1=CC(F)CSC1
Barrier: 69.5 ± 0.6 kcal/mol

Reactant: O=C1CSCC(F)C1
Product: OC1=CSCC(F)C1
Barrier: 70.2 ± 0.6 kcal/mol